Calculated reactions, lowest barriers found (gas phase, no zero-point energy; products apart; machine-learned potential, ±1.5 kJ/mol)

**CC[C@H]1C(=C(O)O)[C@@H]1C**

| product | barrier (kJ/mol) | reaction energy (kJ/mol) |
|---|---|---|
| CC[C@H]1C(=C=O)[C@@H]1C.O | 200 | +35 |
| C.CCC1C=C1C(=O)O | 304 | +51 |